Isomers, calculated energies in eV (electronic energies, gas phase; best shapes found)

| isomer | energy |
|---|---|
| C=C1CCNC1=S | 0.00 |
| C=C1CCN=C1S | 0.43 ± 0.02 |
| C1CC2CSC2=N1 | 0.90 ± 0.02 |
| CC1=C([S-])[NH+]=CC1 | 1.05 ± 0.02 |
| C=C(C=S)CC=N | 1.17 ± 0.02 |
| C=C1[CH-]C[NH2+]C1=S | 3.10 ± 0.10 |

| isomer | energy |
|---|---|
| C[C@@H]1CC(=S)[C@](C)(O)[C@@H]1O | 0.00 |
| C[C@@H]1C=C(S)[C@](C)(O)[C@@H]1O | 0.16 ± 0.03 |
| CC(=O)/C(S)=C\C(C)CO | 0.62 ± 0.03 |
| C/C=C/[C@@H](S)[C@](C)(O)C=O | 0.74 ± 0.03 |
| C[C@H](O)/C(S)=C\[C@@H](C)C=O | 0.80 ± 0.03 |
| CC/C=C(/S)C(C)(O)C=O | 0.87 ± 0.03 |
| C[C@@H]1[C@@H]2O[C@H]1[C@@](C)(O)[C@@H]2S | 1.18 ± 0.03 |

| isomer | energy |
|---|---|
| C=CC(C)c1cc(C)on1 | 0.00 |
| Cc1cc(C2CCC2)no1 | 0.16 ± 0.03 |
| C=C=CC(N=O)C1CCC1 | 3.03 ± 0.03 |
| C=C1C=C(C2CCC2)[N-][OH+]1 | 3.32 ± 0.03 |

| isomer | energy |
|---|---|
| CC/C(S)=C1/NCO1 | 0.00 |
| CCC(=S)C1NCO1 | 0.17 ± 0.02 |
| C/C=C(/S)C1NCO1 | 0.32 ± 0.02 |

| isomer | energy |
|---|---|
| O=C([SiH3])C=C=NB(O)O | 0.00 |
| OB(O)C1=NO[SiH2]C=C1 | 0.06 ± 0.03 |
| OB(O)c1nocc1[SiH3] | 0.44 ± 0.03 |
| OB(O)c1cc([SiH3])on1 | 0.66 ± 0.03 |

| isomer | energy |
|---|---|
| CS(=O)(=O)CC(N)=O | 0.00 |
| CS(=O)(=O)/C=C(/N)O | 0.56 ± 0.02 |
| CS(=O)(=O)CC(=N)O | 0.60 ± 0.02 |
| CS(=O)(=O)/C=C(\N)O | 0.72 ± 0.02 |
| CS(=O)(O)=CC(N)=O | 1.72 ± 0.02 |
| C=S(=O)(O)CC(N)=O | 1.93 ± 0.02 |
| C=S(C)(=O)OC(N)=O | 1.93 ± 0.02 |

| isomer | energy |
|---|---|
| NC(=O)CC(=O)O | 0.00 |
| NC(=O)C=C(O)O | 0.38 ± 0.02 |
| N/C(O)=C\C(=O)O | 0.45 ± 0.02 |
| N=C(O)CC(=O)O | 0.56 ± 0.02 |
| O=C1CC(O)(O)N1 | 1.28 ± 0.02 |

| isomer | energy |
|---|---|
| O=C1OC[C@@H]1[C@@H]1CN1 | 0.00 |
| O=C=C(CO)C1CN1 | 0.72 ± 0.02 |
| O[C@@]12OC[C@@H]1[C@@H]1CN12 | 1.45 ± 0.02 |

| isomer | energy |
|---|---|
| F[SiH2]OC(F)(F)[Cl+][Al-]([Cl])([Cl])[Cl] | 0.00 |
| FC(F)(F)O[SiH2][Cl+][Al-]([Cl])([Cl])[Cl] | 0.21 ± 0.03 |
| FC(F)(F)O[SiH](Cl)[Cl+][AlH-]([Cl])[Cl] | 0.87 ± 0.03 |

| isomer | energy |
|---|---|
| CN(C)c1cc(C(N)=O)on1 | 0.00 |
| CN(C)c1cc(C(=N)O)on1 | 0.53 ± 0.03 |
| CN(C)C1=C=C(C(N)=O)ON1 | 2.22 ± 0.03 |
| C[NH+](C)C1=C=C(C(N)=O)O[N-]1 | 2.59 ± 0.03 |